Isomers, calculated energies in kcal/mol (gas phase, no zero-point energy; best shapes found; from a machine-learned potential)

C=C1CC[SiH2]N(C)N1C  0.0
C/C=C1/C[SiH2]N(C)N1C  4.6 ± 0.6
C/C=C1\C[SiH2]N(C)N1C  4.6 ± 0.6
C=C1C(C)CN([SiH3])N1C  6.8 ± 0.6
C=CC(=C)N(C)N(C)[SiH3]  25.5 ± 0.6

C#C/N=P/O  0.0
O=PC1C=N1  18.6 ± 0.4
O/P=C1C=N\1  30.0 ± 0.4
OP1#CC=N1  38.8 ± 0.4

CN1C(O)C(=N)OC1(C)C  0.0
CN(C(O)=C=N)C(C)(C)O  38.9 ± 0.7
C[NH+](C([O-])=C=N)C(C)(C)O  51.9 ± 0.7

C=NCSC(=O)S  0.0
C=NCSC(O)=S  5.8 ± 0.5
C=NCOC(=S)S  11.9 ± 0.5

COC(=O)CC(=O)S  0.0
COC(=O)CC(O)=S  2.5 ± 0.6
CO/C(O)=C/C(=O)S  7.2 ± 0.6
COC(=O)/C=C(/O)S  9.6 ± 0.6
COC1(O)CC(=O)S1  16.7 ± 0.6

N#C/C=C(/N)NP  0.0
N=C(N)C=C=NP  21.4 ± 0.5
NC1=C[C]NPN1  21.9 ± 0.5
N=C=C/C(N)=N/P  23.3 ± 0.5
N#CC/C(N)=[NH+]\[PH-]  25.9 ± 0.5
N=C=CC1(N)NP1  40.4 ± 0.5

C/C(O)=C/C(N)=C\C(=O)CF  0.0
C/C(O)=C\C(N)=C/C(=O)CF  3.6 ± 0.8
CC(O)=C=C(N)/C=C(\O)CF  29.4 ± 0.8

C[C@@]12CC1=C(O)[C@H](S)[SiH2]O2  0.0
CC(=O)CC1=C(O)C([SiH3])S1  4.3 ± 0.7
CC(=O)C=C=C(O)C([SiH3])S  24.9 ± 0.7
CC(O)=C=C=C(O)C([SiH3])S  43.3 ± 0.7
C[C@@]1(O)C=C1C(=O)[C@@H]([SiH3])S  44.3 ± 0.7

C=C(CO)C(C)=O  0.0
CC1=CCOCO1  5.2 ± 0.3
CO/C=C\C(C)=O  8.7 ± 0.3
CC(=O)C1COC1  15.2 ± 0.3
C=C(O)C1COC1  25.5 ± 0.3
CC(O)=C1COC1  27.0 ± 0.3

O=C(S)Cc1ccco1  0.0
OC(=S)Cc1ccco1  3.0 ± 0.6
O=C1CC2(C=CCO2)S1  10.6 ± 0.6
O/C(S)=C/c1ccco1  15.4 ± 0.6